Lowest calculated barriers found (gas phase, electronic energies; reactants and products apart)

Start: CCC(O)C#N.Cl/C=C\CBr
- CC[C@@H](O)C(=N)[C@H](Cl)/C=C\Br: ΔE -10.8 ± 0.8 kcal/mol   activation energy 42.0 ± 0.8 kcal/mol  (addition)
- CCC(O)=C=NC(CCl)CBr: ΔE 5.3 ± 0.8 kcal/mol   activation energy 43.9 ± 0.8 kcal/mol  (addition)
- CC[C@@H](O)/C=N/[C@H](Cl)/C=C/Br: ΔE -5.5 ± 0.8 kcal/mol   activation energy 47.0 ± 0.8 kcal/mol  (addition)
- CC[C@@H](C#N)O[C@H](Cl)CCBr: ΔE -22.0 ± 0.8 kcal/mol   activation energy 54.7 ± 0.8 kcal/mol  (addition)
- CC[C@@H](C#N)O[C@H](CCl)CBr: ΔE -17.8 ± 0.8 kcal/mol   activation energy 58.0 ± 0.8 kcal/mol  (addition)

---

Start: CCCC(N=O)c1ccc(F)cc1
- CCC/C(=[NH+]/[O-])c1ccc(F)cc1: ΔE -9.8 ± 0.9 kcal/mol   activation energy 47.1 ± 0.9 kcal/mol  ([1,2] hydrogen shift)
- CCC/C(N=O)=C1\C=CC(F)=CC1: ΔE 24.0 ± 2.2 kcal/mol   activation energy 86.9 ± 1.0 kcal/mol  (hydrogen shift)
- CCC/C(=N/O)c1ccc(F)cc1: ΔE -17.2 ± 0.9 kcal/mol   activation energy 88.2 ± 1.0 kcal/mol  ([1,3] hydrogen shift)

---

Start: N/C(Br)=C1/NC(F)C=C1S
- F.N/C(Br)=C1/N=CC=C1S: ΔE -0.8 ± 0.7 kcal/mol   activation energy 29.8 ± 0.7 kcal/mol  (loss of hydrogen fluoride)
- N/C(Br)=C1/NC(F)CC1=S: ΔE -13.5 ± 0.7 kcal/mol   activation energy 52.6 ± 0.7 kcal/mol  ([1,3] hydrogen shift)
- N=C(Br)[C@@H]1N[C@H](F)C=C1S: ΔE -1.7 ± 0.7 kcal/mol   activation energy 61.2 ± 0.7 kcal/mol  ([1,3] hydrogen shift)
- N=C(Br)C1=C(S)CC(F)N1: ΔE -7.8 ± 0.7 kcal/mol   activation energy 72.4 ± 0.7 kcal/mol  ([1,5] hydrogen shift)

---

Start: O=N[C@@H](CC(=O)O)[C@H]1CO1
- OC1(O)CC(C2CO2)=NO1: ΔE -11.3 ± 0.7 kcal/mol   activation energy 39.5 ± 0.7 kcal/mol
- O=CCO/N=C/CC(=O)O: ΔE -26.6 ± 0.7 kcal/mol   activation energy 46.3 ± 2.2 kcal/mol
- O=N/C(=C\CO)CC(=O)O: ΔE -13.4 ± 0.7 kcal/mol   activation energy 53.0 ± 0.7 kcal/mol
- O=N[C@H]1CC(=O)O[C@@H]1CO: ΔE -19.8 ± 0.7 kcal/mol   activation energy 59.8 ± 0.7 kcal/mol
- O=N[C@@H](C=C(O)O)[C@H]1CO1: ΔE 24.1 ± 0.7 kcal/mol   activation energy 78.3 ± 0.7 kcal/mol  ([1,3] hydrogen shift)
- C[C@H](N=O)[C@H]1CO1.O=C=O: ΔE -5.5 ± 0.7 kcal/mol   activation energy 79.9 ± 0.7 kcal/mol  (loss of carbon dioxide)

---

Start: OB(O)CBF
- OBCB(O)F: ΔE -4.4 ± 0.4 kcal/mol   activation energy 44.0 ± 0.4 kcal/mol
- B=C.OB(O)F: ΔE 52.2 ± 0.4 kcal/mol   activation energy 57.9 ± 0.4 kcal/mol
- C=BF.OBO: ΔE 59.1 ± 0.4 kcal/mol   activation energy 58.2 ± 0.4 kcal/mol
- CBF.O=BO: ΔE 26.0 ± 0.4 kcal/mol   activation energy 65.1 ± 0.4 kcal/mol

---

Start: O=C(O)C#CO
- O=C=C=C(O)O: ΔE -9.8 ± 0.2 kcal/mol   activation energy 37.3 ± 0.3 kcal/mol  ([1,5] hydrogen shift)
- O.O=C=C=C=O: ΔE -14.2 ± 0.2 kcal/mol   activation energy 49.4 ± 0.3 kcal/mol  (loss of water)
- O=C=CC(=O)O: ΔE -38.0 ± 0.3 kcal/mol   activation energy 61.4 ± 0.2 kcal/mol